Easiest reactions found, calculated (gas phase, no zero-point energy; relative to separate molecules; products apart, ions in contact)

{"reactant": "O=[N+]([O-])O.OCBr", "reactions_kcal_mol": [{"product": "Br.C=O.O=[N+]([O-])O", "barrier": 18.2, "reaction_energy": 16.3, "error": 0.5, "type": "loss of hydrogen bromide"}, {"product": "[O-][N+](O)(O)OCBr", "barrier": 48.5, "reaction_energy": 35.6, "error": 0.5, "type": "addition"}, {"product": "O.O=[N+]([O-])OCBr", "barrier": 62.7, "reaction_energy": -0.3, "error": 0.5}]}

---

{"reactant": "C=[N+](C)[O-].CBr", "reactions_kcal_mol": [{"product": "CN(O)CCBr", "barrier": 43.0, "reaction_energy": -21.2, "error": 0.4, "type": "addition"}, {"product": "CON(C)CBr", "barrier": 50.1, "reaction_energy": -13.9, "error": 0.4}, {"product": "CC[N+](C)=O.[Br-]", "barrier": 53.6, "reaction_energy": 22.5, "error": 2.0, "type": "substitution at carbon"}, {"product": "Br.C=[N+]([O-])CC", "barrier": 80.9, "reaction_energy": -5.8, "error": 0.5}]}

---

{"reactant": "C=[N+](C)[O-].Cc1ccc(CBr)cc1", "reactions_kcal_mol": [{"product": "CC1=CC=C(CBr)[C@H]2CN(C)O[C@@H]12", "barrier": 23.9, "reaction_energy": -1.0, "error": 1.0, "type": "cycloaddition"}]}